Isomers, calculated energies in kcal/mol (electronic energies, gas phase; best shapes found; from a machine-learned potential, ±0.7 kcal/mol)

isomer,energy
CCC1=C(O)C(=O)N(C)C1,0.0
C=C(CC)C(=O)/C(O)=N/C,23.6
C=C1CCO/C1=C(/O)NC,40.6
C=N/C(O)=C(/O)C(=C)CC,41.2

---

isomer,energy
CS/N=C(\O)C=O,0.0
CO/C(C=O)=N\S,13.6
C[SH+]/N=C(\[O-])C=O,21.3

---

isomer,energy
CP(CF)OBC1(O)CN1,0.0
FCP1C[OH+]C2([BH2-]O1)CN2,57.3
OC1([BH2-][O+]2CP2CF)CN1,66.5

---

isomer,energy
C=C(F)C1=NNC1=C,0.0
C=C1N=N/C1=C(/C)F,1.7
C=C=NN=C=C(C)F,19.8

---

isomer,energy
C[C@]1(N)C[C@](N)(F)CCN1,0.0
CC1(CF)CCNC1(N)N,11.3
C[C@@]1(N)NCC[C@@]1(N)CF,13.8
CC(=N)NCCC(N)CF,18.3
CC(=N)C(N)(CF)CCN,23.3
C=N[C@@](C)(N)[C@](C)(N)CF,29.1

---

isomer,energy
CC1(Cl)CC2=C(CC2)S[SiH2]1,0.0
CC(CC1=CCC1=S)[SiH2]Cl,2.3
C[C@@]1(Cl)CC2=C(S)C[C@H]2[SiH2]1,28.1
CC([SiH3])(Cl)CC1=CCC1=S,38.5
C=CC(=C=S)CC(C)([SiH3])Cl,39.5
CC([SiH3])(Cl)CC1=CC=C1S,79.5

---

isomer,energy
N#CCC1CC(=O)OC1=O,0.0
N#CCC1=C(O)OC(=O)C1,19.5
N#CCC1C=C(O)OC1=O,20.4
N#CCC(=C=O)CC(=O)O,24.4
N#CCC(C=C=O)C(=O)O,25.4

---

isomer,energy
O=C1CO[C@@H]([C@@H]2CS2)C1,0.0
O=C1CO/C(=C\CS)C1,0.8
OC1=C/C(=C/CS)OC1,5.2
[O-]C1=C/C(=C/CS)[OH+]C1,48.0

---

isomer,energy
NC[SH+]C1CCCC1,0.0
[NH3+]CSCC1CCC1,10.0
CCCC/C=[S+]/CN,12.6
NC[SH+]CC1CCC1,20.5

---

isomer,energy
CC(O)SNOC=O,0.0
CC(OC=O)SNO,1.9
C[C@@H]1O[C@H](O)ONS1,5.1
C=CSNOC(O)O,16.9